Isomers by computed energy, kJ/mol (gas phase, electronic energies; best shapes found; ±2 kJ/mol)

NC1NCNOC1=O < NC1(O)C=NCNO1 ≈ N=C(O)C1NCNO1 < O[C@@]12N[C@@H]1NCNO2 < ONCNC1N=C1O
0, 26, 26, 118, 182

CC=C=C(C)C(=O)Br < CC#C/C(C)=C(\O)Br < C=C=C=C(C)C(O)Br
0, 65, 114